Hydrogen shift: 6 computed examples (gas phase, no zero-point energy; closed-shell steps only; ±0.6 kcal/mol)

(barrier, reaction energy; kcal/mol)
- C[C@H]1CC(Br)=N[C@H](N)N1 → C[C@H]1C=C(Br)[N-][C@H](N)[NH2+]1: 57, 33
- CC1=[NH+]CC(O)O1 → CC1NCC(O)=[O+]1: 81, 23
- CCC1(C)N=NCCN1 → CCC1(C)[N-]N=CC[NH2+]1: 62, 36
- CC1=CSC(N(C)C(=N)O)O1 → CC1C=[S+][C-](N(C)C(=N)O)O1: 77, 46
- C1N[C@H]2C[C@@H]1N2 → [CH-]1[C@H]2C[NH2+][C@@H]1N2: 78, 70
- CC1(C)CSC(S)N1 → CC1(C)[CH-]SC(S)[NH2+]1: 77, 70